Isomers by computed energy, kJ/mol (electronic energies, gas phase; best shapes found; from a machine-learned potential, ±2 kJ/mol)

C[C@@H]1COC[C@@H]1C#N < C=C(C#N)C(C)CO < C[C@@H]1CO[C@@]1(C)C#N < CC1COCC1=C=N
0, 26, 65, 110

CC1=CC=C1C(=O)F < CC1=CC=C=C(F)O1 < CC12C=CC1=C(F)O2
0, 17, 151